Calculated relative energies of isomers, kcal/mol (gas phase, electronic energies; best shapes found; ±0.6 kcal/mol)

| isomer | energy |
|---|---|
| CC[C@H]1C[C@@]1(N)C#N | 0.0 |
| C/C=C\CC(=N)C=N | 6.9 |
| C=C[C@H]1C[C@@]1(N)C=N | 19.8 |
| C/C=C\CC(N)=C=N | 24.9 |

---

| isomer | energy |
|---|---|
| C[C@H]1CP2OC[C@@]2(CP)C1 | 0.0 |
| C[C@H]1CP[C@](C=O)(CP)C1 | 1.8 |
| C[C@H]1CP[C@]2(CP[C@H]2O)C1 | 7.4 |
| CC(C=P)C/C(=C\O)CP | 29.7 |